Easiest reactions found, calculated (gas phase, no zero-point energy; relative to separate molecules)

reactant: C=CC=O.P
product: C1=CO[PH3]C1
reaction energy: -3 ± 1 kcal/mol
barrier: 23 ± 1 kcal/mol

reactant: C=CC=O.P
product: O/C=C\CP
reaction energy: -15 ± 1 kcal/mol
barrier: 37 ± 1 kcal/mol

reactant: C=CC=O.P
product: C/C=C\OP
reaction energy: -20 ± 1 kcal/mol
barrier: 38 ± 2 kcal/mol

reactant: C=CC=O.P
product: O=CCCP
reaction energy: -22 ± 1 kcal/mol
barrier: 44 ± 1 kcal/mol

reactant: C=CC=O.P
product: C=CC(O)P
reaction energy: -10 ± 1 kcal/mol
barrier: 45 ± 1 kcal/mol

reactant: N[C@H]1COC[C@@H](O)N(N)C1=S
product: N/N=C(\[S-])C([NH3+])COCC=O
reaction energy: 19 ± 1 kcal/mol
barrier: 28 ± 1 kcal/mol

reactant: N[C@H]1COC[C@@H](O)N(N)C1=S
product: NC1COC[C-](O)N([NH3+])C1=S
reaction energy: 71 ± 1 kcal/mol
barrier: 75 ± 1 kcal/mol

reactant: N[C@H]1COC[C@@H](O)N(N)C1=S
product: COCC(O)N(N)C(=S)C=N
reaction energy: 20 ± 1 kcal/mol
barrier: 119 ± 1 kcal/mol

reactant: CC1=NC(=C=C=C=O)CS1
product: Cc1nc(C#CC=O)cs1
reaction energy: -20 ± 1 kcal/mol
barrier: 45 ± 1 kcal/mol

reactant: CC1=NC(=C=C=C=O)CS1
product: CC1=NC(C2=CC2=O)=CS1
reaction energy: -16 ± 1 kcal/mol
barrier: 55 ± 1 kcal/mol

reactant: CC1=NC(=C=C=C=O)CS1
product: CC(=S)/N=C1\CC1=C=C=O
reaction energy: 45 ± 1 kcal/mol
barrier: 60 ± 1 kcal/mol